Lowest calculated barriers found (electronic energies, gas phase; products apart)

{"reactant": "BCC#C", "reactions_kcal_mol": [{"product": "BC=C=C", "reaction_energy": -7.7, "barrier": 6.2, "error": 0.3, "type": "[1,3] shift of a group"}, {"product": "C=C1BC1", "reaction_energy": 5.0, "barrier": 40.2, "error": 0.3}, {"product": "C#CBC", "reaction_energy": -19.6, "barrier": 49.1, "error": 0.3}]}

* * *

{"reactant": "FC(F)(F)OBCCl", "reactions_kcal_mol": [{"product": "FBCCl.O=C(F)F", "reaction_energy": 6.0, "barrier": 25.3, "error": 0.6}, {"product": "CB(Cl)OC(F)(F)F", "reaction_energy": -38.9, "barrier": 44.8, "error": 0.6}]}

* * *

{"reactant": "CC#CBCB(O)O", "reactions_kcal_mol": [{"product": "CC#CB(O)CBO", "reaction_energy": 0.9, "barrier": 44.1, "error": 0.6}, {"product": "C/C=C1/BOB(O)C1", "reaction_energy": -41.6, "barrier": 51.0, "error": 0.6}, {"product": "CBC#CC.O=BO", "reaction_energy": 29.8, "barrier": 66.3, "error": 0.6}, {"product": "C/C=C1\\BCB(O)O1", "reaction_energy": -7.1, "barrier": 69.2, "error": 0.6}, {"product": "B=C1CB(O)OC1C", "reaction_energy": 24.7, "barrier": 78.1, "error": 0.6}]}

* * *

{"reactant": "O=CCBB(O)O", "reactions_kcal_mol": [{"product": "BC(C=O)B(O)O", "reaction_energy": -17.6, "barrier": 37.4, "error": 0.5}, {"product": "O/C=C\\BB(O)O", "reaction_energy": -2.6, "barrier": 45.3, "error": 0.5, "type": "[1,3] hydrogen shift"}, {"product": "OB1BCC(O)O1", "reaction_energy": -1.7, "barrier": 46.2, "error": 0.5}, {"product": "O=CCB1OB1O.[H][H]", "reaction_energy": 16.6, "barrier": 52.7, "error": 0.5, "type": "loss of hydrogen"}]}